Computed activation energies (gas phase, electronic energies; machine-learned potential)

Reactions of CSC1=C=NCCN1O
* CSC1=C=NCC=N1.O, activation energy 27.8 ± 2.1 kcal/mol  (loss of water)
* CSC1(C#N)CCN1O, activation energy 29.3 ± 2.1 kcal/mol  ([1,3] shift of a group)
* C[S+]=C=C=NCC[N-]O, activation energy 33.2 ± 2.1 kcal/mol  (ring opening)
* CC1=NCCN(O)C1=S, activation energy 40.5 ± 0.7 kcal/mol  ([1,3] shift of a group)